Computed reactions, easiest found (electronic energies, gas phase; relative to separate molecules; products apart, ions in contact; closed-shell steps only)

Reactant: C/C=N/C(C)=C/Br
Product: CC1=N[C@@H](C)[C@@H]1Br
Barrier: 1.40 ± 0.02 eV
Reaction energy: 0.03 ± 0.02 eV

Reactant: C/C=N/C(C)=C/Br
Product: C=C/N=C(/C)CBr
Barrier: 2.72 ± 0.02 eV
Reaction energy: 0.07 ± 0.02 eV

* * *

Reactant: CC[C@@](C)([SiH2]C)[C@@H]1C=N1
Product: CCC(C)(CC#N)[SiH2]C
Barrier: 1.74 ± 0.09 eV
Reaction energy: -1.94 ± 0.03 eV

* * *

Reactant: CSC([O-])(O)COC(F)(F)F
Product: CSC(=O)CO.[O-]C(F)(F)F
Barrier: 1.14 ± 0.03 eV
Reaction energy: -0.92 ± 0.03 eV

Reactant: CSC([O-])(O)COC(F)(F)F
Product: CO.O=C([S-])COC(F)(F)F
Barrier: 3.40 ± 0.03 eV
Reaction energy: -0.44 ± 0.03 eV

* * *

Reactant: CCC(=C=C=O)C(F)F
Product: C=C.O=CC#CC(F)F
Barrier: 2.69 ± 0.03 eV
Reaction energy: 1.59 ± 0.03 eV

Reactant: CCC(=C=C=O)C(F)F
Product: C[C@@H]1C(=C=O)[C@H]1C(F)F
Barrier: 2.75 ± 0.09 eV
Reaction energy: 0.02 ± 0.03 eV

Reactant: CCC(=C=C=O)C(F)F
Product: CC[C@@]1(F)C(=C=O)[C@@H]1F
Barrier: 3.14 ± 0.09 eV
Reaction energy: 0.49 ± 0.03 eV

Reactant: CCC(=C=C=O)C(F)F
Product: C/C=C(/C#CO)C(F)F
Barrier: 3.47 ± 0.03 eV
Reaction energy: 0.70 ± 0.03 eV

* * *

Reactant: CS[C@@H](Cl)C#COO[C@@H](C)O
Product: CC(=O)O.CSC(Cl)C=C=O
Barrier: 0.21 ± 0.03 eV
Reaction energy: -4.46 ± 0.03 eV

* * *

Reactant: C[C@@H](Cl)[C@]1(CN)O[C@@H]1C
Product: CC(=O)[C@@H](CN)[C@@H](C)Cl
Barrier: 2.62 ± 0.09 eV
Reaction energy: -1.03 ± 0.03 eV

Reactant: C[C@@H](Cl)[C@]1(CN)O[C@@H]1C
Product: C/C(Cl)=C(/CN)C(C)O
Barrier: 2.90 ± 0.03 eV
Reaction energy: -0.41 ± 0.03 eV

* * *

Reactant: CS/C=C\C=N
Product: C=[S+][CH-]/C=C\N
Barrier: 1.78 ± 0.02 eV
Reaction energy: 1.24 ± 0.02 eV

Reactant: CS/C=C\C=N
Product: CSC1C=CN1
Barrier: 2.66 ± 0.02 eV
Reaction energy: 0.88 ± 0.02 eV

Reactant: CS/C=C\C=N
Product: CC(C=N)C=S
Barrier: 3.05 ± 0.09 eV
Reaction energy: 0.08 ± 0.02 eV

Reactant: CS/C=C\C=N
Product: C.N=C=CC=S
Barrier: 3.41 ± 0.02 eV
Reaction energy: 0.87 ± 0.02 eV

* * *

Reactant: CC#CC(CC)OC
Product: C=O.CC=C=CCC
Barrier: 2.16 ± 0.02 eV
Reaction energy: 0.51 ± 0.01 eV

Reactant: CC#CC(CC)OC
Product: C=C.CC=C=COC
Barrier: 2.73 ± 0.02 eV
Reaction energy: 1.23 ± 0.01 eV

Reactant: CC#CC(CC)OC
Product: CCC1C(C)=C1OC
Barrier: 3.81 ± 0.09 eV
Reaction energy: 0.78 ± 0.01 eV

Reactant: CC#CC(CC)OC
Product: C#CC.C/C=C\OC
Barrier: 3.96 ± 0.01 eV
Reaction energy: 1.07 ± 0.01 eV

* * *

Reactant: C=CCC1NS1.CN(S)OC=S
Product: C=CCC1N[S+]([CH-]ON(C)S)S1
Barrier: 2.00 ± 0.09 eV
Reaction energy: 0.51 ± 0.04 eV

* * *

Reactant: C=C(O)C(=C)OC=N
Product: C=C1OC(N)CC1=O
Barrier: 1.54 ± 0.02 eV
Reaction energy: -0.94 ± 0.02 eV

Reactant: C=C(O)C(=C)OC=N
Product: C=C1OC(N)OC1=C
Barrier: 1.56 ± 0.03 eV
Reaction energy: -0.41 ± 0.02 eV

Reactant: C=C(O)C(=C)OC=N
Product: C#N.C=C(O)C(C)=O
Barrier: 1.57 ± 0.02 eV
Reaction energy: -0.33 ± 0.02 eV

Reactant: C=C(O)C(=C)OC=N
Product: N=COC1=C(O)CC1
Barrier: 1.72 ± 0.02 eV
Reaction energy: 0.05 ± 0.02 eV

Reactant: C=C(O)C(=C)OC=N
Product: C=C=C(O)CNC=O
Barrier: 2.47 ± 0.03 eV
Reaction energy: -0.05 ± 0.02 eV

Reactant: C=C(O)C(=C)OC=N
Product: C=C(OC=N)C(C)=O
Barrier: 2.61 ± 0.03 eV
Reaction energy: -0.43 ± 0.02 eV

* * *

Reactant: C=C/C=N\c1cccs1
Product: C1=CN=C2SC=CC2C1
Barrier: 1.39 ± 0.03 eV
Reaction energy: -0.36 ± 0.03 eV

Reactant: C=C/C=N\c1cccs1
Product: C=C=C/N=C1\CC=CS1
Barrier: 2.14 ± 0.03 eV
Reaction energy: 1.16 ± 0.03 eV

Reactant: C=C/C=N\c1cccs1
Product: C1=C[C@@]23N=C[C@@H]2C[C@@H]1S3
Barrier: 2.74 ± 0.03 eV
Reaction energy: 1.70 ± 0.03 eV

* * *

Reactant: COC/C(S)=C(\N)SC
Product: C=C(S)C(=N)SC.CO
Barrier: 1.46 ± 0.03 eV
Reaction energy: 0.47 ± 0.03 eV

Reactant: COC/C(S)=C(\N)SC
Product: COC/C(SC)=C(\N)S
Barrier: 2.40 ± 0.09 eV
Reaction energy: -0.09 ± 0.03 eV

Reactant: COC/C(S)=C(\N)SC
Product: C.COCC(=S)C(N)=S
Barrier: 2.44 ± 0.03 eV
Reaction energy: 0.11 ± 0.03 eV

Reactant: COC/C(S)=C(\N)SC
Product: COCC(S)C(=N)SC
Barrier: 2.56 ± 0.03 eV
Reaction energy: -0.16 ± 0.03 eV

Reactant: COC/C(S)=C(\N)SC
Product: COCC(=S)C(N)SC
Barrier: 2.83 ± 0.03 eV
Reaction energy: 0.08 ± 0.03 eV